Computed reactions, easiest found (gas phase, electronic energies; relative to separate molecules; products apart, ions in contact; closed-shell steps only; machine-learned potential)

reaction, barrier, reaction energy (kcal/mol)
C[SiH]1CCSC1=C(Cl)Cl >> C=C[SiH](C)C(S)=C(Cl)Cl  71.3 ± 2.1  20.8 ± 0.6
C[SiH]1CCSC1=C(Cl)Cl >> C[SiH](C=C(Cl)Cl)CC=S  80.1 ± 0.7  17.9 ± 0.6
C[SiH]1CCSC1=C(Cl)Cl >> C[SiH]1CCSC(Cl)=C1Cl  82.0 ± 0.6  -0.6 ± 0.6
C[SiH]1CCSC1=C(Cl)Cl >> C=C[SiH](C)C(=S)C(Cl)Cl  83.2 ± 0.6  23.8 ± 0.7
CC1(P)NCS1.NC(=O)C=O >> C[C@]1(P[C@@H](O)C(N)=O)NCS1  29.7 ± 0.8  -22.5 ± 0.8
N=C1C(=O)C1N=S >> O=C=C1C=NSN1  3.5 ± 2.1  -57.5 ± 2.1
N=C1C(=O)C1N=S >> [NH+]#CC(=O)/C=N/[S-]  5.2 ± 2.1  -12.4 ± 2.1
N=C1C(=O)C1N=S >> [NH+]#CC(=O)/C=N\[S-]  6.4 ± 2.1  -21.9 ± 2.1
CO/C(Br)=C\N.OC(O)C1NO1 >> CO[C@]1(Br)N[C@@H]1N.O=CC(O)O  15.3 ± 0.9  -36.9 ± 0.8
CO/C(Br)=C\N.OC(O)C1NO1 >> CO[C@H](Br)[C@H](N)O[C@H](O)[C@@H]1NO1  37.6 ± 0.8  -17.8 ± 0.8
C#COCBO.CSC(C)(O)Cl >> C=C(OCBO)OC(C)(Cl)SC  34.0 ± 0.8  -42.3 ± 0.8
O=C1CNCC1=O >> O=C1C=[NH+]CC1[O-]  60.3 ± 0.5  49.4 ± 0.5
O=C1CNCC1=O >> C=NCC(=O)C=O  68.4 ± 0.5  14.1 ± 0.5
O=C1CNCC1=O >> O=C1CN2CC12O  79.5 ± 0.5  27.6 ± 0.5
C#CCOC([O-])(O)OC >> C#CCOC(=O)[O-].CO  10.0 ± 0.4  -29.2 ± 0.4
C#CCOC([O-])(O)OC >> [CH-]=C(O)COC(=O)OC  28.3 ± 0.4  6.0 ± 0.4
CO[C@H]1C=CC[C@@H](NO)C1=O >> COC1C=CCC(=N)C1=O.O  64.8 ± 0.8  -25.2 ± 0.8
CO[C@H]1C=CC[C@@H](NO)C1=O >> COC/C=C\C/C=N/O.[C-]#[O+]  79.6 ± 0.8  13.6 ± 0.8
NSCN(CO)CCCl >> C=O.NSCNCCCl  42.8 ± 0.6  18.2 ± 0.6
NSCN(CO)CCCl >> OCN(CCCl)C[NH2+][S-]  47.9 ± 0.7  15.7 ± 0.7
NSCN(CO)CCCl >> NSC[NH+](CO)C[CH-]Cl  64.5 ± 0.6  59.2 ± 0.6
CCC1(Cl)CCC[SiH2]1 >> CC[C@H]1CCC[Si@H]1Cl  43.7 ± 0.6  -38.2 ± 0.6
CCC1(Cl)CCC[SiH2]1 >> C/C=C1/CCC[SiH2]1.Cl  47.0 ± 0.6  17.1 ± 0.6
CCC1(Cl)CCC[SiH2]1 >> CCC1=CCC[SiH2]1.Cl  47.7 ± 0.6  15.3 ± 0.6
CCC1(Cl)CCC[SiH2]1 >> CC[C@H]1[SiH2]CC[C@H]1Cl  59.5 ± 0.6  -1.0 ± 0.6
CCC1(Cl)CCC[SiH2]1 >> CCC1=[SiH]CCC1.Cl  66.5 ± 0.6  40.8 ± 0.6
CCC1(Cl)CCC[SiH2]1 >> CC1(CCl)CCC[SiH2]1  67.2 ± 0.6  1.4 ± 0.6
C=NCC1=CCC(C)SCO1 >> C[C@H]1C[C@@H]2CN3C[C@]23OCS1  50.6 ± 0.8  15.3 ± 0.8
C=NCC1=CCC(C)SCO1 >> C=NCC1=CCC(C)[S+]([CH2-])O1  55.3 ± 0.8  33.0 ± 0.8
C=NCC1=CCC(C)SCO1 >> C=NC.CC1CC#COCS1  83.4 ± 0.8  64.3 ± 0.8
C=NCC1=CCC(C)SCO1 >> C=NCC1=CC(CC)SCO1  88.6 ± 0.8  -4.6 ± 0.8
C=C/C=C(/C)C(C)(O)C#CC >> CC1=C2[C@@](C)(C=CC1)[C@@]2(C)O  36.6 ± 0.4  -6.3 ± 0.4